Loss of ketene, calculated reaction energy (electronic energies, gas phase; products apart; closed-shell steps only; machine-learned potential, ±0.02 eV)

(reaction energy; eV)
- CC(=O)O/C=C/N → C=C=O.N/C=C/O: 1.70
- C=C(O)O[SiH2]C → C=C=O.C[SiH2]O: 0.50
- C#CON(C)C(=S)OC → C=C=O.C=NC(=S)OC: -2.26
- CC(=O)N/C=C\N → C=C=O.N=CCN: 1.88
- C#COC(=S)C=C(C)C → C=C=O.CC(C)=C=C=S: -0.02
- C=C(O)C(C)(CC)C(=O)CC → C=C=O.CC/C(C)=C(\O)CC: 1.24
- C=C(O)C(C)(CC)C(=O)CC → C=C=O.CCC(=O)C(C)CC: 0.73
- C=C(O)SC(C)OC → C=C=O.COC(C)S: 0.63
- C=C(Br)OCC(C)=O → C=C=O.CC(=O)CBr: 0.13
- CC(=O)O/C=C/N → C=C=O.NCC=O: 1.30
- C=C(O)C(C)(C)C(=S)S → C=C=O.CC(C)=C(S)S: 0.99
- C#COC(O)/C(O)=C(\C)N=N → C/C(N=N)=C(/O)C=O.C=C=O: -0.77